Lowest calculated barriers found (electronic energies, gas phase; products apart, ions in contact; closed-shell steps only; machine-learned potential)

**CC/N=C(\C#CP)C(C)O**

| product | barrier (kcal/mol) | reaction energy (kcal/mol) |
|---|---|---|
| C/C=N/C(=C=CP)C(C)O | 44.6 ± 0.7 | 4.6 ± 0.7 |
| CC/N=C(\C1=[PH]=C1)C(C)O | 50.1 ± 2.1 | 5.7 ± 0.7 |
| CC(O)C(=C=CP)N1CC1 | 72.0 ± 2.1 | 25.1 ± 0.7 |
| C=NC(=C=C(C)P)C(C)O | 77.2 ± 0.7 | 8.1 ± 0.7 |

**FC=C=C(Cl)CF**

| product | barrier (kcal/mol) | reaction energy (kcal/mol) |
|---|---|---|
| FCC#CC(F)Cl | 54.2 ± 0.5 | -0.2 ± 0.5 |
| F/C=C(Cl)/C=C/F | 59.8 ± 0.5 | -19.1 ± 0.5 |
| C#CC(F)(Cl)CF | 66.6 ± 0.5 | -1.3 ± 0.5 |
| FCC1=C(Cl)C1F | 67.3 ± 2.1 | 9.1 ± 0.5 |
| Cl.FC=C=C=CF | 69.1 ± 2.1 | 25.4 ± 0.5 |
| C#C/C(Cl)=C/F.F | 70.0 ± 0.5 | 8.5 ± 0.5 |
| FC(F)C1=C(Cl)C1 | 70.4 ± 0.5 | 8.8 ± 0.5 |
| C#C/C(Cl)=C\F.F | 74.5 ± 0.5 | 9.2 ± 0.5 |
| C=C(Cl)C#CF.F | 75.6 ± 0.5 | 22.3 ± 0.5 |

**C=[O+]Cc1ccc(F)cc1**

| product | barrier (kcal/mol) | reaction energy (kcal/mol) |
|---|---|---|
| C=O.[CH2+]c1ccc(F)cc1 | 6.2 ± 0.7 | 5.5 ± 0.7 |
| FC1=CC2COCC2=C[CH+]1 | 17.9 ± 0.7 | 8.8 ± 0.7 |
| F[C+]1C=CC2(C=C1)COC2 | 25.6 ± 0.7 | 20.9 ± 0.7 |
| [CH2+]c1ccc(F)cc1.[CH]O | 91.9 ± 0.7 | 63.2 ± 0.7 |

**ClCBC1=CC1**

| product | barrier (kcal/mol) | reaction energy (kcal/mol) |
|---|---|---|
| CB(Cl)C1=CC1 | 36.9 ± 0.5 | -40.2 ± 0.4 |
| CC=C=BCCl | 66.8 ± 2.0 | -7.0 ± 0.4 |

**O=C1C=CC2=C1CC2**

| product | barrier (kcal/mol) | reaction energy (kcal/mol) |
|---|---|---|
| C=C1C=CC(=O)C1=C | 31.4 ± 0.3 | -33.5 ± 0.3 |
| O=C1CC=C2CC=C12 | 77.8 ± 0.4 | 0.8 ± 0.3 |
| OC1=C2CC=C2C=C1 | 83.0 ± 0.3 | 9.9 ± 0.3 |

**N=C(N)CCO**

| product | barrier (kcal/mol) | reaction energy (kcal/mol) |
|---|---|---|
| C=C(N)N.C=O | 35.3 ± 0.4 | 30.6 ± 0.4 |
| NC1(N)CCO1 | 44.1 ± 0.4 | 16.1 ± 0.4 |
| NC(N)=CCO | 60.6 ± 0.4 | 10.5 ± 0.4 |
| N.N#CCCO | 64.6 ± 0.4 | 11.6 ± 0.4 |
| C=CC(=N)N.O | 71.3 ± 0.4 | 14.2 ± 0.4 |
| [NH-]/C([NH3+])=C\CO | 80.7 ± 0.4 | 54.9 ± 0.5 |
| [NH-]/C([NH3+])=C/CO | 83.4 ± 0.4 | 48.0 ± 0.4 |
| N=C(N)CC=O.[H][H] | 93.2 ± 0.4 | 27.8 ± 0.4 |
| C=O.CC(=N)N | 96.8 ± 0.5 | 21.1 ± 0.4 |
| CCO.N=C=N | 101.3 ± 0.4 | 25.1 ± 0.4 |

**C[C@H](O)[C@@](CCl)(N=O)/N=C/S**

| product | barrier (kcal/mol) | reaction energy (kcal/mol) |
|---|---|---|
| C[C@H](O)[C@@](CCl)(N=O)NC=S | 33.9 ± 0.8 | -7.9 ± 0.8 |
| CC=O.SC1NC(CCl)=NO1 | 36.2 ± 0.8 | -12.5 ± 0.8 |
| C=CO.O=N/C(CCl)=N\CS | 61.7 ± 0.8 | 32.0 ± 2.1 |
| C=CC(CCl)(N=O)/N=C/S.O | 77.6 ± 0.8 | 19.0 ± 0.8 |

**C=C1NC(CO)S1**

| product | barrier (kcal/mol) | reaction energy (kcal/mol) |
|---|---|---|
| C=C([S-])/[NH+]=C/CO | 27.9 ± 0.5 | 12.2 ± 0.5 |
| C=C([S-])/[NH+]=C\CO | 31.1 ± 0.5 | 17.4 ± 0.5 |
| C=C=N.OCC=S | 42.6 ± 0.5 | 25.5 ± 0.5 |
| CC1=NC(CO)S1 | 67.4 ± 0.5 | -11.2 ± 0.5 |

**O1C2SSN12**

| product | barrier (kcal/mol) | reaction energy (kcal/mol) |
|---|---|---|
| O=CN=S=S | 3.3 ± 0.4 | -56.5 ± 0.4 |
| N#SSC=O | 24.1 ± 0.4 | -37.2 ± 0.4 |

**N#CCc1cncs1**

| product | barrier (kcal/mol) | reaction energy (kcal/mol) |
|---|---|---|
| C1=NC1c1cncs1 | 77.2 ± 2.1 | 40.5 ± 0.6 |
| N#CCC1[C]N=CS1 | 80.3 ± 0.6 | 70.1 ± 2.1 |
| [C]1Cc2scnc2N1 | 95.9 ± 0.6 | 41.0 ± 0.6 |
| N#CCC=C=NC=S | 101.7 ± 0.6 | 45.1 ± 0.6 |

**NSC(=C(F)F)C1CNN1**

| product | barrier (kcal/mol) | reaction energy (kcal/mol) |
|---|---|---|
| NSC1=CNNCC1(F)F | 63.8 ± 2.1 | -37.8 ± 0.7 |

**SCC1=CNCC1**

| product | barrier (kcal/mol) | reaction energy (kcal/mol) |
|---|---|---|
| C1C[C@H]2CS[C@H]2N1 | 46.3 ± 0.5 | -2.8 ± 0.5 |
| S/C=C1/CCNC1 | 57.8 ± 2.1 | 4.1 ± 0.5 |
| C=[NH+][CH-]C(=C)CS | 71.5 ± 2.1 | 38.9 ± 0.5 |